Computed barriers for different R in [R]CO with nitronium (hydrogen transfer between molecules) (gas phase, no zero-point energy; relative to the pair in contact; products in contact; lowest routes found; ±0.5 kcal/mol)

R = methyl: CCO.O=[N+]=O → CC=[OH+].O=[NH+][O-]

R,barrier / kcal/mol,reaction energy / kcal/mol
2-hydroxyethyl,22.8,-29.5
methyl,19.1,-19.0
vinyl,15.6,-28.1
fluoro,30.3,-2.0
ethynyl,26.5,-10.8
H,22.6,-0.1